Loss of ethane, calculated barrier and reaction energy (gas phase, electronic energies; products apart; closed-shell steps only; from a machine-learned potential)

barrier, reaction energy in kcal/mol
CCC/C(Br)=C(\N)O → C=C(Br)C(=N)O.CC: 70.5 ± 0.6, 14.6 ± 0.6
CCC(=O)/C(F)=C\O → CC.O=C=C(F)C=O: 72.6 ± 0.6, 38.3 ± 0.6
CCC(=O)C(C)(F)CBO → CC.CC1(F)CBOC1=O: 74.2 ± 0.7, 7.6 ± 0.7
CCC(C)(O)N(C)C → CC.CC(=O)N(C)C: 75.1 ± 0.6, -4.9 ± 0.6
C=C(C(C)C)C(C)CC → C=CC(=C)C(C)C.CC: 81.5 ± 2.0, 20.1 ± 0.4
CCC1(P)CCNCC1 → CC.P=C1CCNCC1: 86.4 ± 0.6, 17.0 ± 0.6
CC[C@](O)(OC)[C@@H](C)N → CC.COC(=O)C(C)N: 87.8 ± 0.7, 0.8 ± 0.6
CCOCC(C)(C)C(C)C#N → CC.CC(C#N)C(C)(C)C=O: 91.5 ± 2.1, 5.1 ± 0.8
CC#CC(N)(CC)/C(C)=C/O → CC.CC#CC(=N)/C(C)=C/O: 98.9 ± 0.8, 12.4 ± 0.8
CC[C@]1(N)C=CC[C@@H]1NC → CC.CNC1CC=CC1=N: 100.6 ± 0.7, 12.3 ± 0.7
CCC1=C(C)[SiH](C)SCSN1 → CC.CC1=C=NSCS[SiH]1C: 101.7 ± 0.8, 33.0 ± 0.8
CCC(=N)C(=O)C(Cl)=C=O → CC.N#CC(=O)C(Cl)=C=O: 113.1 ± 2.1, 20.7 ± 0.7